Calculated barriers (gas phase, no zero-point energy; machine-learned potential)

Reactant: CC1=CCC=N[N+]12[BH2-]S2
Product: C#N.C=C/C(C)=[N+]1\[BH2-]S1
Barrier: 123 ± 3 kJ/mol

Reactant: CC1=CCC=N[N+]12[BH2-]S2
Product: CC1=CCC=N[BH2-][N+]1=S
Barrier: 147 ± 9 kJ/mol

Reactant: CC1=CCC=N[N+]12[BH2-]S2
Product: CC12C=CCN1[N+]21[BH2-]S1
Barrier: 269 ± 3 kJ/mol

Reactant: CC1=CCC=N[N+]12[BH2-]S2
Product: C/C(=C/CC#[NH+])N1[BH2-]S1
Barrier: 278 ± 3 kJ/mol

Reactant: CC1=CCC=N[N+]12[BH2-]S2
Product: C=C1C2CC2N[N+]12[BH2-]S2
Barrier: 321 ± 3 kJ/mol